Isomers by computed energy, kcal/mol (electronic energies, gas phase; best shapes found; machine-learned potential, ±0.6 kcal/mol)

isomer,energy
CC(=O)C(C)(Cl)C=N,0.0
CC(=O)[C@@]1(C)N[C@@H]1Cl,10.5
C/C([O-])=C(C)/[NH+]=C/Cl,19.3
C=C(O)[C@@]1(C)N[C@@H]1Cl,23.1
C[C@]1(O)N2[C@H](Cl)[C@]21C,37.1
C/C(O)=C(\C)N[C]Cl,40.1

isomer,energy
CCOC(C)(N)NN=P,0.0
CCOC(C)(N)/N=N/P,5.3
CCOC(C)(N)/N=[NH+]/[PH-],8.3

isomer,energy
CC(C)[C@@]1(C)C[C@H](C)CO1,0.0
CC(C)[C@@H](C)C[C@H](C)C=O,3.4
C=C(C)CC(C)(O)C(C)C,9.5
CC(C)=C(C)CC(C)CO,12.7
C=C(CC(C)CO)C(C)C,13.9

isomer,energy
CC(=O)C(N)=S,0.0
C/C(O)=C1/NS1,54.5
C/C(O)=C1N=[SH]/1,86.2